Calculated start, saddle point and product (gas phase, electronic energies; from a machine-learned potential, ±0.04 eV)

O=C1C=CC([O-])(F)C=C1C(F)F → O=C1C=CC([O-])=C(C(F)F)C1F ([1,2] shift of a group)

16
reactant, positions in Å
O 2.214 0.557 -1.020
C 1.059 0.545 -0.598
C 0.152 1.680 -0.794
C -1.121 1.632 -0.374
C -1.699 0.483 0.403
O -2.277 0.805 1.485
C -0.749 -0.675 0.528
C 0.528 -0.630 0.122
C 1.496 -1.744 0.338
F 2.319 -1.485 1.403
F 0.858 -2.912 0.638
H 0.576 2.539 -1.297
H -1.800 2.465 -0.510
H -1.152 -1.538 1.040
H 2.137 -1.916 -0.523
F -2.686 -0.096 -0.662

16
transition state, 0.22 eV above the reactant
O 2.176 0.620 -1.035
C 1.036 0.576 -0.563
C 0.112 1.717 -0.774
C -1.128 1.727 -0.271
C -1.594 0.633 0.615
O -2.497 0.822 1.415
C -0.768 -0.590 0.593
C 0.529 -0.562 0.173
C 1.429 -1.735 0.278
F 2.325 -1.597 1.318
F 0.738 -2.881 0.551
H 0.510 2.534 -1.362
H -1.805 2.561 -0.399
H -1.161 -1.430 1.145
H 2.024 -1.897 -0.618
F -2.073 -0.787 -0.884

16
product, -0.17 eV relative to the reactant
O 2.043 0.560 -1.394
C 0.934 0.466 -0.815
C 0.005 1.634 -0.980
C -1.106 1.804 -0.251
C -1.480 0.784 0.742
O -2.260 1.024 1.648
C -0.865 -0.592 0.555
C 0.486 -0.578 0.005
C 1.389 -1.695 0.262
F 1.567 -1.936 1.623
F 0.923 -2.917 -0.204
H 0.343 2.378 -1.691
H -1.722 2.692 -0.304
H -0.945 -1.149 1.486
H 2.369 -1.529 -0.176
F -1.830 -1.238 -0.324

Changing bonds at start, saddle and product (Å; atoms numbered as listed): C5–F16 1.56, 2.12, 2.31; C7–F16 2.35, 1.98, 1.46